Calculated relative energies of isomers, kcal/mol (electronic energies, gas phase; best shapes found; machine-learned potential)

| isomer | energy |
|---|---|
| COC(=S)/C(C)=N\N | 0.0 |
| C=C(NN)C(=S)OC | 9.2 ± 0.6 |
| CO/C([S-])=C(\C)[NH+]=N | 9.6 ± 0.6 |

| isomer | energy |
|---|---|
| CC(C)(C)NC(F)C(=O)O | 0.0 |
| CC(C)(C)C(NF)C(=O)O | 43.7 ± 0.7 |
| CC(C)(C)C1N(F)C1(O)O | 76.0 ± 0.7 |

| isomer | energy |
|---|---|
| O=C(F)[SiH]1CCCS1 | 0.0 |
| C=CC[SiH](S)C(=O)F | 15.8 ± 0.6 |
| O/C(F)=[Si]1/CCCS1 | 43.5 ± 0.6 |

| isomer | energy |
|---|---|
| CSC(Nc1cccs1)C(=O)O | 0.0 |
| CSC(/N=C1/CC=CS1)C(=O)O | 9.4 ± 0.8 |
| CSC1N(c2cccs2)C1(O)O | 33.8 ± 0.8 |

| isomer | energy |
|---|---|
| NC(Oc1ccccc1)C(=O)O | 0.0 |
| N[C@@H](C(=O)O)[C@@H]1C=CC=CC1=O | 10.2 ± 0.8 |
| N[C@@H]1OC2=C[C@H]3C=C[C@@H]2[C@]1(O)O3 | 69.0 ± 0.9 |

| isomer | energy |
|---|---|
| NC1NSCCC1=O | 0.0 |
| C=CC(=O)C(N)NS | 19.7 ± 0.6 |
| CC1C(=O)C(N)[NH+]1[S-] | 31.9 ± 0.6 |
| C=C=C(O)C(N)NS | 45.5 ± 0.6 |
| C=CC(O)(C=[NH2+])N[S-] | 46.5 ± 0.6 |

| isomer | energy |
|---|---|
| CC(=O)OC1C=COC1 | 0.0 |
| CC(=O)C1=COCC1O | 4.4 ± 0.4 |
| C[C@@]1(O)O[C@H]2COC=C21 | 45.5 ± 0.4 |

| isomer | energy |
|---|---|
| OC1(C[SiH3])C=CNC1 | 0.0 |
| C=C1[SiH2]CC1(O)CN | 8.6 ± 0.6 |
| C#CC(C)(O)CN[SiH3] | 16.8 ± 0.6 |
| C#CC(O)(CN)C[SiH3] | 27.3 ± 0.6 |

| isomer | energy |
|---|---|
| O=C1/C(=C\O)CNC1F | 0.0 |
| C#CCNC(F)C(=O)O | 24.9 ± 0.6 |
| OC1(O)C=C=CNC1F | 50.8 ± 0.6 |
| C#CCNC(F)=C(O)O | 52.4 ± 0.6 |

| isomer | energy |
|---|---|
| CSC(=O)SC(=O)F | 0.0 |
| OC1(F)CSC(=S)O1 | 1.1 ± 0.6 |
| CSC(=S)OC(=O)F | 8.0 ± 0.6 |
| CC(=S)SOC(=O)F | 16.2 ± 0.6 |